[R]C=C with formic acid (addition): calculated barriers for 8 substituents R (gas phase, no zero-point energy; relative to separate molecules; lowest routes found; machine-learned potential)

R = methoxycarbonyl: C=CC(=O)OC.O=CO → COC(=O)CCOC=O

| R | barrier (kJ/mol) | reaction energy (kJ/mol) |
|---|---|---|
| formyl | 131 ± 1 | -55 ± 1 |
| methoxycarbonyl | 133 ± 2 | -63 ± 2 |
| H | 150 ± 1 | -77 ± 1 |
| chloromethyl | 155 ± 2 | -71 ± 2 |
| tert-butyl | 158 ± 2 | -63 ± 2 |
| methyl | 163 ± 1 | -65 ± 1 |
| methylthio | 164 ± 2 | -57 ± 2 |
| amino | 183 ± 2 | -46 ± 2 |